Computed reactions and their energies (gas phase, no zero-point energy; products apart; closed-shell steps only; machine-learned potential, ±2 kJ/mol)

CC(=O)[CH2:3][CH:1](C)[F:2]>>CC(=O)/[CH:3]=[CH:1]/C.[FH:2]
broken C1–F2, C3–H4; formed F2–H4
ΔE = +54 kJ/mol

C[CH:1]([F:2])[CH2:3][C:4](C)=O>>C[C:4](=O)[F:2].C[CH:1]=[CH2:3]
broken C1–F2, C3–C4; formed F2–C4
ΔE = +53 kJ/mol

CC(=O)C[CH:2]([CH3:1])[F:3]>>CC(=O)C[CH:2]=[CH2:1].[FH:3]
broken C1–H4, C2–F3; formed F3–H4
ΔE = +74 kJ/mol

CC([CH2:1]C(C)F)=[O:2]>>C/C(=[CH:1]\C(C)F)[OH:2]
broken C1–H3; formed O2–H3
ΔE = +47 kJ/mol

CC([CH2:3][CH:2](F)[CH3:1])=[O:4]>>CC(=[CH2:3])[OH:4].F[CH:2]=[CH2:1]
broken C1–H5, C2–C3; formed O4–H5
ΔE = +162 kJ/mol

CC(F)CC([CH3:1])=[O:2]>>CC(F)CC(=[CH2:1])[OH:2]
broken C1–H3; formed O2–H3
ΔE = +52 kJ/mol

c1ccc(O[C@@H:2]([CH2:1][C@@H]2CO2)[F:3])cc1>>[FH:3].c1ccc(O/[CH:2]=[CH:1]/C2CO2)cc1
broken C1–H4, C2–F3; formed F3–H4
ΔE = +86 kJ/mol

F[C@@H](Oc1ccccc1)[CH2:1][C@@H:2]1C[O:3]1>>FC(Oc1ccccc1)/[CH:1]=[CH:2]\C[OH:3]
broken C1–H4, C2–O3; formed O3–H4
ΔE = -20 kJ/mol

F[C@H](C[C@@H:1]1[CH2:2][O:3]1)Oc1ccccc1>>FC(C[C:1]([CH3:2])=[O:3])Oc1ccccc1
broken C1–H4, C2–O3; formed C2–H4
ΔE = -116 kJ/mol